Calculated reactions (gas phase, no zero-point energy; relative to separate molecules; products apart, ions in contact; closed-shell steps only; from a machine-learned potential)

C(=[O:3])[O:4][OH:5].ClC/[CH:2]=[CH:1]/C1CO1 → C([OH:3])=[O:4].ClC[C@H:2]1[C@H:1]([C@@H]2CO2)[O:5]1 (exchange): broken O4–O5, O5–H6; formed C1–O5, C2–O5, O3–H6; energy change -207 ± 3 kJ/mol, barrier 86 ± 3 kJ/mol

Cl[CH2:2]/C=[CH:1]/C1CO1.OO[CH:4]=[O:3] → OO[CH2:4][O:3][C@@H:1](/C=[CH:2]\Cl)[C@@H]1CO1 (addition): broken C2–H5; formed C1–O3, H5–C4; energy change 27 ± 3 kJ/mol, barrier 246 ± 3 kJ/mol

* * *

NCC/C(C=[O:2])=C/[NH2:1] → NCC/C(C=[NH:1])=C/[OH:2] ([1,5] hydrogen shift): broken N1–H3; formed O2–H3; energy change 25 ± 2 kJ/mol, barrier 39 ± 2 kJ/mol

* * *

CC(N=[S:3])=[O:2].CPC(N=O)[NH2:1] → CPC(N=O)[NH:1][S:3]/N=C(/C)[OH:2] (addition): broken N1–H4; formed N1–S3, H4–O2; energy change -140 ± 9 kJ/mol, barrier 19 ± 9 kJ/mol

* * *

COC(=S)[NH2:2].NC1=[CH:1]ON1 → COC([S-])=[NH:2].NC1=[NH+]O[CH2:1]1 (hydrogen transfer between molecules): broken N2–H3; formed C1–H3; energy change 41 ± 3 kJ/mol, barrier 105 ± 3 kJ/mol

C1=C([NH2:1])NO1.CO[C:2](N)=[S:3] → CO[C:2](N)([NH:1]C1=CON1)[SH:3] (addition): broken N1–H4; formed N1–C2, H4–S3; energy change 18 ± 3 kJ/mol, barrier 169 ± 3 kJ/mol

C1=C([NH2:1])NO1.C[O:2][C:3](N)=S → C[OH:2].N[C:3](=S)[NH:1]C1=CON1 (exchange): broken N1–H4, O2–C3; formed N1–C3, H4–O2; energy change -5 ± 3 kJ/mol, barrier 212 ± 3 kJ/mol

* * *

CP(C)/C=[CH:1]\[CH2:2][Cl:3] → CP(C)C=[C:1]=[CH2:2].[ClH:3] (loss of hydrogen chloride): broken C1–H4, C2–Cl3; formed Cl3–H4; energy change 111 ± 2 kJ/mol, barrier 270 ± 9 kJ/mol

C[P:2](/C=C\[CH2:1]Cl)[CH3:3] → C/[P:2]=C/C=[CH:1]/Cl.[CH4:3] (loss of methane): broken C1–H4, P2–C3; formed C3–H4; energy change 87 ± 2 kJ/mol, barrier 304 ± 2 kJ/mol

* * *

NC(N)[OH:3].S=CC1O[C:2]1=[O:1] → NC(N)[O:3][C@:2]1([OH:1])O[C@H]1C=S (addition): broken O3–H4; formed O1–H4, C2–O3; energy change -51 ± 3 kJ/mol, barrier 155 ± 3 kJ/mol

* * *

C[CH2:1][P:2]1C[C:3]1(F)C=[O:4] → C/[CH:1]=[P:2]\C/[C:3](F)=C\[OH:4] (rearrangement): broken C1–H5, P2–C3; formed O4–H5; energy change 54 ± 2 kJ/mol, barrier 128 ± 2 kJ/mol

CCP1[CH2:1][C:2]1(F)C=O → CCP(=[CH2:1])=[C:2](F)C=O (ring opening): broken C1–C2; energy change 126 ± 2 kJ/mol, barrier 203 ± 9 kJ/mol

C[CH2:1][P:2]1C[C:3]1(F)C=[O:4] → C/[CH:1]=[P:2]\C/[C:3](F)=C/[OH:4] (rearrangement): broken C1–H5, P2–C3; formed O4–H5; energy change 39 ± 2 kJ/mol, barrier 228 ± 2 kJ/mol

C[CH2:1][P:2]1C[C:3]1(F)C=O → C/[CH:1]=[P:2]/C[CH:3](F)C=O (rearrangement): broken C1–H4, P2–C3; formed C3–H4; energy change 16 ± 2 kJ/mol, barrier 259 ± 9 kJ/mol

CCP1C[C:1]1([F:2])[CH:3]=O → CCP1C[C:1]1=[C:3]=O.[FH:2] (loss of hydrogen fluoride): broken C1–F2, C3–H4; formed F2–H4; energy change 57 ± 2 kJ/mol, barrier 350 ± 2 kJ/mol

* * *

CS/[CH:1]=C/[CH2:2][Cl:3] → CS[CH:1](C=[CH2:2])[Cl:3] ([1,3] shift of a group): broken C2–Cl3; formed C1–Cl3; energy change 7 ± 2 kJ/mol, barrier 166 ± 2 kJ/mol

CS/[CH:1]=C/[CH2:2]Cl → CS[CH2:1]/C=[CH:2]/Cl ([1,3] hydrogen shift): broken C2–H3; formed C1–H3; energy change 2 ± 2 kJ/mol, barrier 310 ± 2 kJ/mol

* * *

C[C:1]1([O:2][NH2:3])C(=O)CCC1=[S:4] → C[C:1]1=C([SH:4])CCC1=O.[O:2]=[NH:3] (fragmentation): broken C1–O2, N3–H5; formed S4–H5; energy change 72 ± 3 kJ/mol, barrier 125 ± 3 kJ/mol

C[C:1]1([O:2][NH2:3])C(=S)CCC1=[O:4] → C[C:1]1=C([OH:4])CCC1=S.[O:2]=[NH:3] (fragmentation): broken C1–O2, N3–H5; formed O4–H5; energy change 95 ± 3 kJ/mol, barrier 162 ± 3 kJ/mol

* * *

NO[N:1]1S[O:2]1 → NO[N:1]=S=[O:2] (ring opening): broken N1–O2; energy change -205 ± 1 kJ/mol, barrier 37 ± 9 kJ/mol

N[O:1][N:2]1OS1 → N[O-:1].O1[S+]=[N:2]1 (dissociation): broken O1–N2; energy change 46 ± 9 kJ/mol, barrier 70 ± 9 kJ/mol

* * *

C[C:2]#[C:1]/C=C/CCl.F[B:3](F)[F:4] → C/[C:2](=[C:1](\C=C\CCl)[F:4])[B:3](F)F (two become one): broken B3–F4; formed C1–F4, C2–B3; energy change 18 ± 3 kJ/mol, barrier 146 ± 3 kJ/mol

C[C:2]#C/C=[CH:1]/CCl.F[B:3](F)[F:4] → C[C:2](=C=C[CH:1](CCl)[F:4])[B:3](F)F (two become one): broken B3–F4; formed C1–F4, C2–B3; energy change 73 ± 3 kJ/mol, barrier 200 ± 3 kJ/mol

CC#C/[CH:1]=C/CCl.F[B:2](F)[F:3] → CC#C/[C:1](=C/CCl)[B:2](F)F.[FH:3] (exchange): broken C1–H4, B2–F3; formed C1–B2, H4–F3; energy change 127 ± 3 kJ/mol, barrier 231 ± 3 kJ/mol

* * *

FC1(CCl)[CH:1]=[CH:2]1.O=C1O[CH:4]=C[CH2:3]1 → O=C1O[C@H:4]([C@H:1]2[C@@](F)(CCl)[CH2:2]2)C=[CH:3]1 (addition): broken C3–H5; formed C1–C4, C2–H5; energy change -200 ± 4 kJ/mol, barrier 118 ± 4 kJ/mol

C1=C[CH2:4]C(=[O:3])O1.FC1(CCl)[CH:1]=[CH:2]1 → F[C@@]1(CCl)[C@H:1]([O:3]c2occ[cH:4]2)[CH2:2]1 (addition): broken C4–H5; formed C1–O3, C2–H5; energy change -93 ± 4 kJ/mol, barrier 125 ± 4 kJ/mol

FC1(CCl)[CH:1]=[CH:2]1.O=[C:3]1C[CH:4]=C[O:5]1 → O=[C:3]1C[C@H:4](C=[O:5])[C@@H:2]2[C@](F)(CCl)[C@@H:1]21 (two become one): broken C3–O5; formed C1–C3, C2–C4; energy change -179 ± 4 kJ/mol, barrier 138 ± 4 kJ/mol